Isomers, calculated energies in kcal/mol (gas phase, no zero-point energy; best shapes found; from a machine-learned potential, ±0.6 kcal/mol)

| isomer | energy |
|---|---|
| N=C1CCC(C(=S)Cl)O1 | 0.0 |
| S=C(Cl)C1CCC=NO1 | 40.7 |
| S/C(Cl)=C1\CCC=NO1 | 43.4 |
| O=NC1CCC=C(Cl)S1 | 49.6 |
| S[C@@]1(Cl)[C@H]2CC=CN1O2 | 65.8 |
| S=C(Cl)C1CC[C]NO1 | 74.3 |

| isomer | energy |
|---|---|
| C=CC(=C)C(=C)Br | 0.0 |
| C=C1C/C1=C(/C)Br | 23.3 |
| C=C(Br)C1=C(C)C1 | 24.9 |
| CC1=CC/1=C(\C)Br | 29.3 |
| CC1=C=C(Br)CC1 | 39.4 |